[1,3] hydrogen shift, calculated reaction energy and barrier (electronic energies, gas phase; closed-shell steps only)

(reaction energy, barrier; kcal/mol)
C/N=C(\C)CCCCN | CN/C(C)=C\CCCN | 4.1 ± 0.6 | 67.6 ± 0.6
CSCC(C)P(C)(C)=O | CSCC(C)=P(C)(C)O | 37.2 ± 0.6 | 60.5 ± 0.6
C#CON(C)CC(O)=S | C#CON(C)CC(=O)S | -3.4 ± 0.6 | 29.3 ± 0.6
N=C([O-])Cc1ccc(C(F)(F)F)cc1 | N/C([O-])=C/c1ccc(C(F)(F)F)cc1 | -5.2 ± 1.0 | 41.8 ± 1.0
CCO/C=C(\CCN)NC | CCOC/C(CCN)=N/C | -2.4 ± 0.7 | 61.1 ± 0.7
CC(=O)Nc1cnco1 | C/C(O)=N\c1cnco1 | 8.6 ± 0.6 | 42.8 ± 0.6
C=CC(=C=NCCO)CO | C=C/C(=C/N=C/CO)CO | -7.2 ± 0.7 | 77.8 ± 0.7
CNC(C)(C)CC(C)=S | C=C(S)CC(C)(C)NC | 3.8 ± 0.6 | 60.8 ± 0.6
CC1=C=C(O)CCC1 | CC1=CC(=O)CCC1 | -51.0 ± 0.3 | 20.5 ± 0.3
C=C(O)[C@H](SC)[C@@H](CC)OC | CC[C@@H](OC)[C@@H](SC)C(C)=O | -8.6 ± 0.8 | 61.5 ± 0.8
C/N=C(/NO)C(C)=S | CN/C(=N/O)C(C)=S | -7.4 ± 0.6 | 45.3 ± 0.6
CCPC(=O)CC | CC/P=C(/O)CC | 9.0 ± 0.5 | 50.0 ± 0.5
N[C@]1(S)CO[C@@]2(F)C[C@@H]1OO2 | [NH3+][C@]1([S-])CO[C@@]2(F)C[C@@H]1OO2 | 16.2 ± 0.8 | 30.3 ± 0.8
N=C(Br)OC(=O)NN | N=C(Br)O/C(O)=N\N | 17.3 ± 0.6 | 59.4 ± 0.6
CC[C@H](P)[C@H](C)/C(F)=C(/N)O | CC[C@H](P)[C@H](C)/C(F)=C(/[NH3+])[O-] | 21.9 ± 0.8 | 40.6 ± 0.8